Substituent effects on [R]CC=N with hydrogen cyanide (addition), calculated (electronic energies, gas phase; relative to separate molecules; lowest routes found; ±0.5 kcal/mol)

R = trifluoromethyl: C#N.N=CCC(F)(F)F → N=CN/C=C/C(F)(F)F

| R | barrier (kcal/mol) | reaction energy (kcal/mol) |
|---|---|---|
| hydroxymethyl | 44 | -11 |
| chloro | 41 | -12 |
| ethynyl | 39 | -17 |
| vinyl | 33 | -19 |
| trifluoromethyl | 35 | -13 |
| H | 35 | -12 |
| methylthio | 36 | -11 |
| 2-oxopropyl | 43 | -10 |